Calculated reaction energies (gas phase, electronic energies; reactants and products apart; closed-shell steps only; ±0.7 kcal/mol)

Reactant: C=C(O)C(=C)O.N#CCCCN
Product: C=C(O)C(=O)CC(=N)CCCN
Reaction energy: -17.4 kcal/mol

Reactant: C=C(O)C(=C)O.N#CCCCN
Product: C=C(O)C(=C)OC(=N)CCCN
Reaction energy: -2.2 kcal/mol

Reactant: C=C(O)C(=C)O.N#CCCCN
Product: C=C(O)C(=O)CN[C]CCCN
Reaction energy: 27.3 kcal/mol

Reactant: C=C[B-]1(C)[NH2+]O1.N=C1CP1
Product: CC(P1CC1=N)[B-]1(C)[NH2+]O1
Reaction energy: -29.3 kcal/mol

Reactant: C=C[B-]1(C)[NH2+]O1.N=C1CP1
Product: C[B-]1(CCNC2=CP2)[NH2+]O1
Reaction energy: -13.4 kcal/mol

Reactant: CC(C)(N)CC(C)(C)CF
Product: CC(C)=CC(C)(C)CF.N
Reaction energy: 14.7 kcal/mol

Reactant: CC(C)(N)CC(C)(C)CF
Product: C=C(C)CC(C)(C)CF.N
Reaction energy: 13.8 kcal/mol

Reactant: CC(C)(N)CC(C)(C)CF
Product: C.CC(=N)CC(C)(C)CF
Reaction energy: 10.0 kcal/mol

Reactant: CC(C)(N)CC(C)(C)CF
Product: C.C/C(N)=C/C(C)(C)CF
Reaction energy: 13.1 kcal/mol

Reactant: CC(=O)NC[C@H](Br)[C@H]1CO1
Product: C/C(O)=N\C[C@H](Br)[C@H]1CO1
Reaction energy: 14.0 kcal/mol

Reactant: CC(=O)NC[C@H](Br)[C@H]1CO1
Product: CC(=O)NCC(Br)CC=O
Reaction energy: -21.8 kcal/mol

Reactant: CC(=O)NC[C@H](Br)[C@H]1CO1
Product: CC(=O)NCC(Br)C(C)=O
Reaction energy: -28.7 kcal/mol

Reactant: CC(=O)NC[C@H](Br)[C@H]1CO1
Product: CC(=O)NC/C(Br)=C/CO
Reaction energy: -8.7 kcal/mol

Reactant: CC(=O)NC[C@H](Br)[C@H]1CO1
Product: C=C(O)NC[C@H](Br)[C@H]1CO1
Reaction energy: 24.7 kcal/mol

Reactant: CC(=O)NC[C@H](Br)[C@H]1CO1
Product: C.O=C=NC[C@H](Br)[C@H]1CO1
Reaction energy: 17.2 kcal/mol

Reactant: C=C/C=C(\C)PC
Product: C=C(/C=C\C)PC
Reaction energy: 3.0 kcal/mol

Reactant: C=C/C=C(\C)PC
Product: CPC1(C)C=CC1
Reaction energy: 11.7 kcal/mol

Reactant: C=C/C=C(\C)PC
Product: C=CC/C(C)=P/C
Reaction energy: 3.2 kcal/mol

Reactant: C=C/C=C(\C)PC
Product: C/C=C\C1(C)CP1
Reaction energy: 3.5 kcal/mol

Reactant: C=C/C=C(\C)PC
Product: C[PH2]=C1C=CCC1
Reaction energy: 27.8 kcal/mol

Reactant: C#C[C@H]1NC=C[C@@H]1CN
Product: C=C1[C@@H]2[C@@H](CN)C=CN12
Reaction energy: 6.6 kcal/mol

Reactant: C#C[C@H]1NC=C[C@@H]1CN
Product: C1=C[C@H]2NC=C[C@@H]2CN1
Reaction energy: -26.6 kcal/mol

Reactant: C#C[C@H]1NC=C[C@@H]1CN
Product: NC[C@H]1[C@@H]2C=C[C@H]1N=C2
Reaction energy: -18.6 kcal/mol